Computed activation energies (gas phase, electronic energies; relative to separate molecules; ±3 kJ/mol)

From CPC(O)(O)S.Cn1ccc(=O)s1
- C/N=C/C=C(\S)OP(C)C(O)(O)S: barrier 138 kJ/mol


From C=C1C[Si]1(C)N.CC(P)C#N
- C=C1CC([C@H](C)P)=N[Si@]1(C)N: barrier 59 kJ/mol
- C=C1C[Si@]1(C)NC(=N)[C@@H](C)P: barrier 235 kJ/mol


From C[C@H](Br)C[C@@H](C)OC#CF
- C=CCC(C)Br.O=C=CF: barrier 135 kJ/mol
- C/C=C/C(C)Br.O=C=CF: barrier 135 kJ/mol
- Br.C/C=C/C(C)OC#CF: barrier 236 kJ/mol
- C=CCC(C)Br.OC#CF: barrier 253 kJ/mol
- C/C=C/C(C)Br.OC#CF: barrier 256 kJ/mol


From O=[N+]([O-])N1C=CNC=C1
- O=NOC1C=NC=CN1: barrier 51 kJ/mol